Calculated reactions, lowest barriers found (gas phase, no zero-point energy; products apart; closed-shell steps only; from a machine-learned potential)

Reactions of C[C@]1([C@@H](F)C=O)CCO1
→ C/C(=C\F)CCOC=O: activation energy 2.04 ± 0.03 eV, ΔE = -0.86 ± 0.03 eV
→ C=C1CCO1.O/C=C/F: activation energy 2.57 ± 0.03 eV, ΔE = 1.63 ± 0.03 eV
→ C/C(CCO)=C(/F)C=O: activation energy 2.58 ± 0.03 eV, ΔE = -0.37 ± 0.03 eV
→ C=C(CCO)C(F)C=O: activation energy 2.68 ± 0.03 eV, ΔE = -0.17 ± 0.03 eV
→ C[C@]1(F)CCO[C@@H]1C=O: activation energy 2.83 ± 0.03 eV, ΔE = -0.83 ± 0.03 eV
→ C=C.CC(=O)C(F)C=O: activation energy 2.87 ± 0.03 eV, ΔE = 0.35 ± 0.03 eV
→ CC1(/C(F)=C\O)CCO1: activation energy 3.22 ± 0.03 eV, ΔE = 0.24 ± 0.03 eV
→ C/C(=C/CO)C(F)C=O: activation energy 4.16 ± 0.03 eV, ΔE = -0.24 ± 0.03 eV

Reactions of C=NC(C)S[Si](C)(C)NC
→ C=CN=C.CN[Si](C)(C)S: activation energy 2.23 ± 0.03 eV, ΔE = 0.87 ± 0.03 eV
→ C=NC(C)=S.CN[SiH](C)C: activation energy 2.96 ± 0.03 eV, ΔE = 1.75 ± 0.03 eV
→ CC1S[Si](C)(C)N(C)N1C: activation energy 4.15 ± 0.03 eV, ΔE = 0.46 ± 0.03 eV

Reactions of C=NC#CNN
→ C=N/C=[C-]/[NH+]=N: activation energy 2.32 ± 0.02 eV, ΔE = 0.58 ± 0.02 eV
→ NNC12[C]N1C2: activation energy 2.44 ± 0.02 eV, ΔE = 1.30 ± 0.02 eV
→ C=N[C]/C=N\N: activation energy 2.71 ± 0.02 eV, ΔE = -0.30 ± 0.02 eV
→ CN=C=C=NN: activation energy 2.97 ± 0.02 eV, ΔE = -0.25 ± 0.02 eV

Reactions of CCC/C(C)=C(\Cl)CC
→ C=C.C=C(C)C(Cl)CC: activation energy 2.63 ± 0.03 eV, ΔE = 1.15 ± 0.03 eV
→ CC=C=C(C)CCC.Cl: activation energy 2.76 ± 0.03 eV, ΔE = 1.31 ± 0.03 eV
→ C.C=C(Cl)C(=C)CCC: activation energy 3.54 ± 0.09 eV, ΔE = 0.92 ± 0.03 eV

Reactions of C=C=C(OCC)C(C)=N
→ CC#COCC.CC#N: activation energy 2.12 ± 0.03 eV, ΔE = 0.72 ± 0.03 eV
→ CC#CC(C)=N.CC=O: activation energy 2.19 ± 0.03 eV, ΔE = 0.26 ± 0.03 eV
→ CCOC1=CCN=C1C: activation energy 4.06 ± 0.03 eV, ΔE = -1.36 ± 0.03 eV

Reactions of CCC(=N)C(Cl)(C=O)CC
→ CC/C(Cl)=C\O.CCC#N: activation energy 1.68 ± 0.03 eV, ΔE = 0.58 ± 0.03 eV
→ C=C.CC/C(N)=C(\Cl)C=O: activation energy 2.28 ± 0.03 eV, ΔE = 1.11 ± 0.03 eV
→ CC/C(Cl)=C/O.CC=C=N: activation energy 2.94 ± 0.03 eV, ΔE = 1.58 ± 0.03 eV
→ CCC(=N)C(C)(C=O)CCl: activation energy 3.07 ± 0.03 eV, ΔE = 0.02 ± 0.03 eV
→ C/C=C(\Cl)C(=N)CC.C=O: activation energy 3.27 ± 0.03 eV, ΔE = 1.11 ± 0.03 eV
→ CC[C@]1(Cl)C(=N)CC[C@H]1O: activation energy 3.45 ± 0.03 eV, ΔE = -0.44 ± 0.03 eV
→ CCC#N.CCC(Cl)C=O: activation energy 3.92 ± 0.03 eV, ΔE = 0.23 ± 0.03 eV
→ CC.CCC(Cl)(C#N)C=O: activation energy 4.51 ± 0.03 eV, ΔE = 0.53 ± 0.03 eV